Easiest reactions found, calculated (electronic energies, gas phase; reactants and products apart; closed-shell steps only; machine-learned potential)

{"reactant": "CC1CCOCC1=C=O", "reactions_ev": [{"product": "C=C(C=O)C(C)CC=O", "barrier": 2.64, "reaction_energy": -0.07, "error": 0.02}, {"product": "C=CCCOCC#CO", "barrier": 3.29, "reaction_energy": 2.34, "error": 0.02}, {"product": "CC(=C=O)C(C)CC=O", "barrier": 3.34, "reaction_energy": 0.06, "error": 0.09}, {"product": "C=CC(C)C(=C=O)CO", "barrier": 3.56, "reaction_energy": 0.54, "error": 0.02}, {"product": "O=C1C[C@@H]2CCOC[C@@H]12", "barrier": 3.56, "reaction_energy": 0.39, "error": 0.02}, {"product": "C[C@@H]1[C@@H]2COC[C@]12C=O", "barrier": 3.65, "reaction_energy": 0.24, "error": 0.02}, {"product": "CCC(C)C(=C=O)C=O", "barrier": 3.93, "reaction_energy": -0.31, "error": 0.09}, {"product": "O=C=C1CCCCOC1", "barrier": 4.95, "reaction_energy": 0.18, "error": 0.02}]}

* * *

{"reactant": "C=C=C(Cl)CO", "reactions_ev": [{"product": "C=O.CC#CCl", "barrier": 2.12, "reaction_energy": 1.03, "error": 0.02, "type": "loss of formaldehyde"}, {"product": "C=C/C(Cl)=C/O", "barrier": 2.6, "reaction_energy": -0.98, "error": 0.02, "type": "[1,3] hydrogen shift"}, {"product": "OCC#CCCl", "barrier": 2.62, "reaction_energy": 0.09, "error": 0.02, "type": "[1,3] shift of a group"}, {"product": "C=C=C=CO.Cl", "barrier": 2.85, "reaction_energy": 0.88, "error": 0.02, "type": "loss of hydrogen chloride"}, {"product": "C=C(O)C(=C)Cl", "barrier": 2.89, "reaction_energy": -0.89, "error": 0.02, "type": "[1,3] shift of a group"}, {"product": "OCC1=C(Cl)C1", "barrier": 3.35, "reaction_energy": 0.88, "error": 0.02}, {"product": "CC1=C(Cl)CO1", "barrier": 3.37, "reaction_energy": -0.14, "error": 0.02}, {"product": "C=C=CCl.C=O", "barrier": 3.83, "reaction_energy": 0.93, "error": 0.02, "type": "loss of formaldehyde"}]}

* * *

{"reactant": "O=C1C/C(=N\\O)CN1", "reactions_ev": [{"product": "O/N=C1/CN=C(O)C1", "barrier": 2.2, "reaction_energy": 0.45, "error": 0.02, "type": "[1,3] hydrogen shift"}, {"product": "O/N=C1\\C=C(O)NC1", "barrier": 3.13, "reaction_energy": 0.79, "error": 0.02, "type": "[1,3] hydrogen shift"}, {"product": "NC/C(C=C=O)=N/O", "barrier": 3.28, "reaction_energy": 1.23, "error": 0.02}, {"product": "O=C1CC(NO)=CN1", "barrier": 3.33, "reaction_energy": 0.63, "error": 0.02, "type": "[1,3] hydrogen shift"}, {"product": "O=NC1CNC(=O)C1", "barrier": 3.52, "reaction_energy": 0.77, "error": 0.02, "type": "[1,3] hydrogen shift"}, {"product": "N=C/C(CC=O)=N/O", "barrier": 4.21, "reaction_energy": 1.19, "error": 0.03}, {"product": "C/C(CN=C=O)=N\\O", "barrier": 4.48, "reaction_energy": 0.46, "error": 0.03}]}

* * *

{"reactant": "CC1=C(S)CN1O", "reactions_ev": [{"product": "C=C(S)/C(C)=N/O", "barrier": 0.84, "reaction_energy": -0.96, "error": 0.02, "type": "ring opening"}, {"product": "C[C@@]12S[C@@H]1CN2O", "barrier": 1.81, "reaction_energy": -0.07, "error": 0.02}, {"product": "CC1=C(S)C=N1.O", "barrier": 2.08, "reaction_energy": 0.5, "error": 0.09, "type": "loss of water"}, {"product": "C/C=C(\\S)CN=O", "barrier": 2.66, "reaction_energy": -0.09, "error": 0.09}, {"product": "CC1=[N+]([O-])CC1S", "barrier": 2.81, "reaction_energy": -0.33, "error": 0.02, "type": "[1,4] hydrogen shift"}, {"product": "CC1C(=[SH+])CN1[O-]", "barrier": 3.0, "reaction_energy": 1.15, "error": 0.02, "type": "[1,3] hydrogen shift"}, {"product": "C/C([C]S)=N/CO", "barrier": 3.12, "reaction_energy": 0.15, "error": 0.03}]}

* * *

{"reactant": "CC(=C=O)SC#CCl", "reactions_ev": [{"product": "CC1=C([O-])C(Cl)=C=[S+]1", "barrier": 1.45, "reaction_energy": 0.51, "error": 0.09, "type": "ring closure (ring of 5)"}]}

* * *

{"reactant": "OCC1(O)C=N1", "reactions_ev": [{"product": "N=CC(=O)CO", "barrier": 1.37, "reaction_energy": -1.31, "error": 0.09}, {"product": "C#N.O[C]CO", "barrier": 1.47, "reaction_energy": 1.42, "error": 0.02, "type": "retro-[2+1] cycloaddition"}, {"product": "N=CC1(O)CO1", "barrier": 1.84, "reaction_energy": -0.58, "error": 0.09}, {"product": "C=NC(=O)CO", "barrier": 1.95, "reaction_energy": -1.33, "error": 0.02}, {"product": "OCC1=NC1O", "barrier": 2.74, "reaction_energy": 0.01, "error": 0.02, "type": "[1,3] shift of a group"}, {"product": "O[C@@]12CO[C@@H]1N2", "barrier": 2.81, "reaction_energy": 0.51, "error": 0.02}]}

* * *

{"reactant": "CC(O)SC(=O)CNN", "reactions_ev": [{"product": "CC=O.NNCC(O)=S", "barrier": 0.94, "reaction_energy": 0.93, "error": 0.03, "type": "loss of acetaldehyde"}, {"product": "C=CO.NNCC(O)=S", "barrier": 2.13, "reaction_energy": 1.33, "error": 0.03}, {"product": "C[C@@H]1O[C@@](O)(CNN)S1", "barrier": 2.51, "reaction_energy": 0.67, "error": 0.03}]}

* * *

{"reactant": "C=CCC(=S)S.N/C=C(/P)CO", "reactions_ev": [{"product": "NC(CCCC(=S)S)C(=P)CO", "barrier": 1.17, "reaction_energy": -0.94, "error": 0.04, "type": "addition"}, {"product": "C[C@@H](CC(=S)S)[C@@](P)(C=N)CO", "barrier": 1.42, "reaction_energy": -0.96, "error": 0.04, "type": "addition"}, {"product": "C=C/C=C(/S)SC(P)(CN)CO", "barrier": 1.44, "reaction_energy": -0.57, "error": 0.04, "type": "addition"}, {"product": "N=CC(P)(CO)CCCC(=S)S", "barrier": 1.45, "reaction_energy": -1.13, "error": 0.04, "type": "addition"}, {"product": "C[C@@H](CC(=S)S)[C@](P)(C=N)CO", "barrier": 1.55, "reaction_energy": -0.89, "error": 0.04, "type": "addition"}]}